Calculated relative energies of isomers, kcal/mol (gas phase, electronic energies; best shapes found; machine-learned potential, ±0.6 kcal/mol)

C=C1CC(=N)CC1N  0
C=C1CC(N)=CC1N  1
CC1(C)[C@@H](C#N)[C@H]1N  2
CC1(C=N)CC(=N)C1  14
C[C@@H]1CC(=N)[C@H]1C=N  14
CC1(C=N)C=C(N)C1  18
C[C@]12CC(=N)[C@H]1[C@H]2N  25

C=C(C)CC(=O)CS(C)=O  0
C=C(C)C/C(O)=C/S(C)=O  2
C[S+]1C=C([O-])CC(C)(C)O1  10
C=C(C)C/C([O-])=C/[S+](C)O  12
CC1CO[S+](C)C=C([O-])C1  15
C=C(C)CC(=O)C[S+]([CH2-])O  29